Retro-[4+2] cycloaddition: 6 computed examples (gas phase, electronic energies; products apart; closed-shell steps only; machine-learned potential, ±3 kJ/mol)

reaction energy, barrier in kJ/mol
NCCC1=CNN=CC1 | C#N.C=C(C=N)CCN | 40 | 179
FC1(F)OC=CNO1 | N=CC=O.O=C(F)F | -108 | 94
COC1=CNNCN1 | C=N.COC(=N)C=N | -19 | 146
CC1NC2(CC2)N=CS1 | CC=N.S=CN=C1CC1 | 222 | 216
OC1(F)CPCN=C1CS | C=N/C(CS)=C(/O)F.C=P | 242 | 262
C[C@H](N)C1=COCC[C@@]1(C)O | C/C(O)=C(/C=O)C(C)N.C=C | 86 | 225